Loss of hydrogen bromide, calculated reaction energy (gas phase, no zero-point energy; products apart; closed-shell steps only; from a machine-learned potential, ±0.6 kcal/mol)

(reaction energy; kcal/mol)
- CC1(Br)C=C=CCO1 → Br.C=C1C=C=CCO1: 20.6
- C[C@H](Br)[C@@H](Br)[SiH2]O → Br.C/C=C(/Br)[SiH2]O: 21.4
- CC(=O)CC(Br)CO → Br.CC(=O)/C=C/CO: 21.3
- COC(=O)C(Br)CO → Br.COC(=O)CC=O: 10.2
- C#CCC(Br)CO → Br.C#CC/C=C/O: 20.0
- O=CC(Br)CO → Br.O=C/C=C/O: 12.2